[R]CCN: computed barriers for 28 substituents R (gas phase, electronic energies; products apart; closed-shell steps only; lowest routes found; ±0.5 kcal/mol)

R = silyl: NCC[SiH3] → C=N.C[SiH3]

| R | barrier relative to R = H (kcal/mol) | reaction energy (kcal/mol) |
|---|---|---|
| cyano | -13 | 21 |
| methylthio | -8 | 23 |
| methoxycarbonyl | -5 | 22 |
| chloro | -2 | 24 |
| fluoro | -1 | 25 |
| ethyl | 0 | 21 |
| chloromethyl | 0 | 22 |
| H | 0 | 19 |
| fluoromethyl | 0 | 21 |
| difluoromethyl | 1 | 21 |
| trimethylsilyl | 16 | 19 |
| 4-(trifluoromethyl)phenyl | 16 | 22 |
| 2-thienyl | 16 | 22 |
| phenyl | 16 | 22 |
| 4-methylphenyl | 16 | 22 |
| silyl | 16 | 19 |
| dimethylphosphino | 18 | 20 |
| 2-furyl | 18 | 22 |
| ethynyl | 18 | 21 |
| trifluoromethyl | 20 | 20 |
| amino | 20 | 24 |
| allyl | 20 | 21 |
| methoxymethyl | 21 | 21 |
| cyclobutyl | 21 | 21 |
| 2-oxopropyl | 22 | 23 |
| dihydroxyboryl | 22 | 27 |
| acetoxy | 24 | 24 |
| trifluoromethoxy | 26 | 24 |
(R = H: 86 kcal/mol)